Loss of hydrogen fluoride, calculated (gas phase, no zero-point energy; relative to the pair in contact; from a machine-learned potential)

barrier in kcal/mol
CS(=O)C=N.[F-]>>CSO.F.[C-]#N  8.2 ± 0.4
N=CF.[Cl-]>>F.[C-]#[NH+].[Cl-]  43.8 ± 0.3
N=COc1ccccc1.[F-]>>F.Oc1ccccc1.[C-]#N  0.5 ± 0.7
N=CF.[N-]=[N+]=[N-]>>F.[C-]#N.[N-]=[N+]=N  19.5 ± 0.4
N#CC=N.[F-]>>C#N.F.[C-]#N  8.9 ± 0.3
N=CF.[Br-]>>F.[Br-].[C-]#[NH+]  52.7 ± 0.3
CC(=O)OC=N.[F-]>>CC(=O)O.F.[C-]#N  11.9 ± 0.5
N=CF.[Cl-]>>C#N.F.[Cl-]  28.4 ± 0.3
N=COc1ccccc1.[F-]>>F.N#C[O-].c1ccccc1  48.9 ± 0.8